Ring opening, calculated barrier and reaction energy (electronic energies, gas phase)

(barrier, reaction energy; kcal/mol)
C/N=C1\OC1(NC)ON → C/N=C([O-])/C(=[NH+]/C)ON: 4.1 ± 0.6, -16.9 ± 0.6
C=C(N)C1=CC=C=NC1 → C=C(N)C(=C)/C=C\C#N: 11.5 ± 2.1, -42.1 ± 0.6
CCOC1=CN(S)C(C)O1 → C/C=[N+](S)\C=C(/[O-])OCC: 19.8 ± 0.7, 2.3 ± 0.7
N#CC(=C=O)N1NS1 → N#CC(=C=O)/N=[NH+]/[S-]: 20.5 ± 2.1, -17.8 ± 0.6
C=C1C[N+]#CC(C)[SiH-]1 → [C-]#[N+]CC(=C)/[SiH]=C/C: 21.2 ± 0.6, 0.2 ± 0.6
CP1CN=C1CF → C=N/C(CF)=P/C: 23.4 ± 0.5, 5.9 ± 0.5
C=C(O)C1=C(C)N(C)N1C → C=C(O)C(=N\C)/C(C)=N/C: 24.6 ± 0.7, -33.7 ± 0.7
C[C@@H]1CN2S[C@@]12C → CC1=[N+]([S-])CC1C: 26.2 ± 0.5, -8.7 ± 0.5
CC1(C=O)CC=C1CC#N → C=C/C(CC#N)=C(/C)C=O: 27.3 ± 0.7, -6.7 ± 0.7
C=C(N)C1(C#N)NS1 → C=C(N)/C(C#N)=[NH+]\[S-]: 28.2 ± 2.1, -5.8 ± 0.6
C=C(C)C1(C)C=NC1 → C=N/C=C(/C)C(=C)C: 36.3 ± 0.6, -7.7 ± 0.6
CC1=C(C(C)Br)CC1 → C=C(C)C(=C)C(C)Br: 37.5 ± 0.6, -4.6 ± 0.6
OC1=NCC1 → C=NC(=C)O: 38.1 ± 0.3, 4.0 ± 0.4
S=C=N[C@@H]1C2=C(Cl)[C@H]21 → S=C=N/C=C1C=C/1Cl: 40.7 ± 0.6, -25.4 ± 0.6
CCCN1CC1 → C=[N+]([CH2-])CCC: 46.5 ± 0.5, 20.5 ± 0.4